Calculated reaction path (electronic energies, gas phase; ±0.5 kcal/mol)

BrNC1CNOP1 → BrC1CNOPN1

Start (Å)
Br 0.1 2.5 -1.9
N 1.1 0.9 -1.4
C 0.6 0.5 -0.0
C -0.9 0.1 0.1
N -1.1 -1.1 0.8
O -0.0 -2.0 0.3
P 1.4 -1.1 0.4
H 0.8 0.2 -2.1
H 0.9 1.3 0.7
H -1.3 0.0 -0.9
H -1.5 0.9 0.6
H -0.9 -1.0 1.8
H 1.5 -0.9 1.8

Saddle point (Å), 41.4 kcal/mol above the start
Br 0.1 2.3 -2.5
N 1.2 0.6 -0.9
C 0.4 0.7 0.1
C -1.0 0.2 0.1
N -1.0 -1.1 0.8
O 0.0 -1.9 0.2
P 1.5 -1.1 0.1
H 0.8 0.2 -1.8
H 0.8 1.3 0.9
H -1.4 0.1 -0.9
H -1.7 0.9 0.7
H -0.8 -1.0 1.8
H 1.7 -0.7 1.5

Product (Å), -32.3 kcal/mol from the start
Br -0.1 2.6 -1.3
N 1.3 0.2 -0.7
C 0.2 1.0 -0.2
C -1.1 0.2 -0.0
N -0.9 -1.0 0.8
O 0.0 -1.9 0.2
P 1.6 -1.3 -0.0
H 1.3 0.2 -1.8
H 0.5 1.4 0.8
H -1.4 -0.1 -1.0
H -1.8 0.8 0.5
H -0.5 -0.8 1.7
H 1.7 -0.8 1.3

Changing bonds at start, saddle and product (Å; atoms numbered as listed): Br1-N2 1.91, 2.58, 2.79; C3-P7 1.87, 2.13, 2.66; Br1-C3 2.77, 3.09, 1.95; N2-P7 2.71, 2.04, 1.70